Easiest reactions found, calculated (electronic energies, gas phase; products apart, ions in contact; closed-shell steps only)

**C#CC(CC#N)N=O**
1. N#CCc1ccon1; barrier 150 ± 3 kJ/mol, energy change -269 ± 2 kJ/mol
2. C=C=NC=C=CN=O; barrier 214 ± 2 kJ/mol, energy change 110 ± 2 kJ/mol  ([3,3] sigmatropic shift)
3. C#C/C(CC#N)=N/O; barrier 265 ± 2 kJ/mol, energy change -76 ± 2 kJ/mol  ([1,3] hydrogen shift)
4. C=C/N=C\C#CN=O; barrier 408 ± 3 kJ/mol, energy change 120 ± 2 kJ/mol
5. [N-]=O.c1cccc[n+]#1; barrier 441 ± 9 kJ/mol, energy change 6 ± 9 kJ/mol
6. O=NC1C=C=NC=C1; barrier 441 ± 9 kJ/mol, energy change 111 ± 2 kJ/mol

* * *

**CC(C)(C)C(CB(O)O)N=O**
1. C=CC(C)(C)C.O=NB(O)O; barrier 155 ± 4 kJ/mol, energy change 101 ± 9 kJ/mol
2. C=C(C)C.O/N=C\CB(O)O; barrier 198 ± 3 kJ/mol, energy change 36 ± 3 kJ/mol
3. CC(C)(C)C1CB(O)ON1O; barrier 255 ± 3 kJ/mol, energy change 70 ± 3 kJ/mol
4. CC(C)(C)/C(CB(O)O)=N\O; barrier 286 ± 3 kJ/mol, energy change -81 ± 3 kJ/mol  ([1,3] hydrogen shift)
5. CC(C)(C)CCB(O)ON=O; barrier 312 ± 3 kJ/mol, energy change 55 ± 3 kJ/mol
6. CC(N=O)C(C)(C)CB(O)O; barrier 356 ± 3 kJ/mol, energy change -4 ± 3 kJ/mol

* * *

**Nc1ccc(C(Cc2ccco2)N=O)cc1**
1. C=C1OC=C[C@@H]1[C@H]1C=C(N)C=C/C1=C/N=O; barrier 221 ± 5 kJ/mol, energy change 167 ± 5 kJ/mol  ([3,3] sigmatropic shift)
2. N=C1C=CC(C(Cc2ccco2)N=O)=CC1; barrier 342 ± 5 kJ/mol, energy change 114 ± 5 kJ/mol  (hydrogen shift)

* * *

**CSCC(N=O)c1ccccc1**
1. CSC/C(=N\O)c1ccccc1; barrier 275 ± 4 kJ/mol, energy change -77 ± 4 kJ/mol  ([1,3] hydrogen shift)
2. CSC/C(=N/O)c1ccccc1; barrier 372 ± 4 kJ/mol, energy change -75 ± 4 kJ/mol  ([1,3] hydrogen shift)
3. O=NC(CCS)c1ccccc1; barrier 452 ± 9 kJ/mol, energy change -6 ± 4 kJ/mol

* * *

**CSCCN=O**
1. C/[S+]=C/CN[O-]; barrier 174 ± 2 kJ/mol, energy change 95 ± 2 kJ/mol  ([1,3] hydrogen shift)
2. C/[S+]=C\CN[O-]; barrier 188 ± 2 kJ/mol, energy change 95 ± 9 kJ/mol  ([1,3] hydrogen shift)
3. CSC/C=[NH+]/[O-]; barrier 203 ± 2 kJ/mol, energy change -20 ± 2 kJ/mol  ([1,2] hydrogen shift)
4. C=C.CSN=O; barrier 207 ± 2 kJ/mol, energy change 76 ± 2 kJ/mol  (loss of ethylene)
5. CSC/C=N\O; barrier 223 ± 2 kJ/mol, energy change -73 ± 2 kJ/mol
6. CSC/C=N/O; barrier 254 ± 2 kJ/mol, energy change -74 ± 2 kJ/mol  ([1,3] hydrogen shift)
7. C[N+]1([O-])CCS1; barrier 282 ± 9 kJ/mol, energy change 65 ± 2 kJ/mol

* * *

**CC(=O)OCCN=O**
1. CC1(O)OCC=NO1; barrier 156 ± 2 kJ/mol, energy change -29 ± 2 kJ/mol
2. C=CN=O.CC(=O)O; barrier 171 ± 2 kJ/mol, energy change 51 ± 2 kJ/mol  (loss of acetic acid)
3. CC(=O)OC/C=N/O; barrier 255 ± 2 kJ/mol, energy change -63 ± 2 kJ/mol  ([1,3] hydrogen shift)
4. C=C(O)OCCN=O; barrier 320 ± 2 kJ/mol, energy change 114 ± 2 kJ/mol  ([1,3] hydrogen shift)
5. CC(=O)OC(C)N=O; barrier 357 ± 9 kJ/mol, energy change -21 ± 2 kJ/mol

* * *

**COC(=O)CC(N=O)SC**
1. COC1(O)CC(SC)=NO1; barrier 164 ± 3 kJ/mol, energy change -48 ± 3 kJ/mol
2. CO/C([O-])=C\C([NH+]=O)SC; barrier 188 ± 3 kJ/mol, energy change 125 ± 3 kJ/mol  ([1,3] hydrogen shift)
3. COC(=O)C/C(=N/O)SC; barrier 277 ± 3 kJ/mol, energy change -68 ± 3 kJ/mol  ([1,3] hydrogen shift)
4. CO/C(O)=C\C(N=O)SC; barrier 319 ± 3 kJ/mol, energy change 113 ± 3 kJ/mol  ([1,3] hydrogen shift)
5. CO.O=NC1CC(=O)CS1; barrier 336 ± 3 kJ/mol, energy change 80 ± 3 kJ/mol  (loss of methanol)

* * *

**CS(=O)CC(CO)N=O**
1. CS(=O)C/C(CO)=N\O; barrier 97 ± 3 kJ/mol, energy change -79 ± 3 kJ/mol
2. C=O.CS(=O)C/C=N\O; barrier 158 ± 3 kJ/mol, energy change 22 ± 3 kJ/mol  (loss of formaldehyde)
3. CS(=O)CC(C=O)NO; barrier 190 ± 3 kJ/mol, energy change -43 ± 3 kJ/mol
4. C[S+](O)[CH-]C(CO)N=O; barrier 226 ± 3 kJ/mol, energy change 107 ± 3 kJ/mol  ([1,3] hydrogen shift)
5. [CH2-][S+](O)CC(CO)N=O; barrier 228 ± 3 kJ/mol, energy change 130 ± 3 kJ/mol  ([1,3] hydrogen shift)
6. CS(=O)C/C(CO)=N/O; barrier 256 ± 3 kJ/mol, energy change -90 ± 3 kJ/mol  ([1,3] hydrogen shift)

* * *

**N#CCC(F)N=O**
1. N#CC/C(F)=[NH+]\[O-]; barrier 227 ± 2 kJ/mol, energy change -2 ± 2 kJ/mol  ([1,2] hydrogen shift)
2. N#CC/[N+]([O-])=C\F; barrier 267 ± 9 kJ/mol, energy change 37 ± 2 kJ/mol  ([1,2] shift of a group)
3. C=C=NO/N=C/F; barrier 274 ± 2 kJ/mol, energy change 224 ± 2 kJ/mol  ([3,3] sigmatropic shift)
4. N#CC/C(F)=N\O; barrier 275 ± 2 kJ/mol, energy change -69 ± 2 kJ/mol  ([1,3] hydrogen shift)
5. F.N#C/C=C\N=O; barrier 285 ± 2 kJ/mol, energy change 51 ± 9 kJ/mol  (loss of hydrogen fluoride)
6. N=C=CC(F)N=O; barrier 380 ± 2 kJ/mol, energy change 99 ± 2 kJ/mol

* * *

**CC(=O)NC(C[Si](C)(C)C)N=O**
1. CC1(O)NC(C[Si](C)(C)C)=NO1; barrier 137 ± 4 kJ/mol, energy change -72 ± 4 kJ/mol
2. CC(=N)O.C[Si](C)(C)/C=C/N=O; barrier 246 ± 4 kJ/mol, energy change 148 ± 4 kJ/mol
3. CC(=O)N/C(C[Si](C)(C)C)=N/O; barrier 283 ± 4 kJ/mol, energy change -82 ± 4 kJ/mol  ([1,3] hydrogen shift)
4. C=C=O.C[Si](C)(C)CC(N)N=O; barrier 332 ± 4 kJ/mol, energy change 167 ± 4 kJ/mol  (loss of ketene)

* * *

**O=NC(C[SiH3])C(F)(F)F**
1. FC(F)(F)C1CN1O[SiH3]; barrier 207 ± 9 kJ/mol, energy change -63 ± 3 kJ/mol
2. O/N=C(/C[SiH3])C(F)(F)F; barrier 269 ± 3 kJ/mol, energy change -55 ± 3 kJ/mol  ([1,3] hydrogen shift)
3. F.O=NC(C[SiH3])=C(F)F; barrier 297 ± 3 kJ/mol, energy change 100 ± 3 kJ/mol  (loss of hydrogen fluoride)

* * *

**CC(N=O)C1CCC1**
1. C/C=N/O.C1=CCC1; barrier 203 ± 2 kJ/mol, energy change 61 ± 2 kJ/mol
2. C/C(=N/O)C1CCC1; barrier 274 ± 2 kJ/mol, energy change -70 ± 2 kJ/mol  ([1,3] hydrogen shift)
3. O=NCCC1CCC1; barrier 359 ± 9 kJ/mol, energy change 13 ± 2 kJ/mol